Calculated reactions, lowest barriers found (gas phase, no zero-point energy; products apart; closed-shell steps only)

Start: C[C@@]1(CO)C(=O)OC[SiH2][C@H]1Cl

| product | barrier (kcal/mol) | reaction energy (kcal/mol) |
|---|---|---|
| C[C@]1(CO)C[Si@H](Cl)COC1=O | 49.9 ± 0.8 | -46.4 ± 0.8 |
| C[C@@]1([C@H](Cl)[SiH2]CO)COC1=O | 51.8 ± 0.8 | +8.1 ± 0.8 |
| C[C@@]12CO[C@@]1(O)OC[SiH2][C@H]2Cl | 59.2 ± 0.8 | +19.9 ± 0.8 |
| C[C@](C=O)(CO)[C@H](Cl)[SiH2]C=O | 69.1 ± 0.8 | +17.9 ± 0.8 |
| C=[SiH][C@@H](Cl)[C@](C)(CO)C(=O)O | 76.2 ± 0.8 | +12.0 ± 0.8 |
| C=O.C[C@H]1C(=O)OC[SiH2][C@H]1Cl | 94.6 ± 0.8 | +16.6 ± 0.8 |

* * *

Start: CC1=NC[C@@H](C)[C@H]1O

| product | barrier (kcal/mol) | reaction energy (kcal/mol) |
|---|---|---|
| C[C@@H]1CN[C@]2(C)O[C@H]12 | 68.5 ± 0.6 | +12.2 ± 0.6 |
| CC1=CC(C)C=N1.O | 71.0 ± 0.6 | +9.7 ± 0.6 |
| CCC/N=C(/C)C=O | 88.3 ± 0.6 | +14.1 ± 0.6 |
| C/C=N/CC(C)C=O | 88.5 ± 0.6 | +10.7 ± 0.6 |
| CC1=NCC(C)(O)C1 | 93.6 ± 0.6 | -4.7 ± 0.6 |

* * *

Start: [SiH3]OC1NOCCO1

| product | barrier (kcal/mol) | reaction energy (kcal/mol) |
|---|---|---|
| O=CNOCCO[SiH3] | 33.4 ± 0.6 | -0.6 ± 0.6 |
| C1=NOCCO1.O[SiH3] | 43.6 ± 0.6 | +6.5 ± 0.6 |
| OCCO/N=C\O[SiH3] | 56.7 ± 0.6 | -0.9 ± 0.6 |
| OCCO/N=C/O[SiH3] | 60.0 ± 0.6 | +0.8 ± 0.6 |
| NC(O[SiH3])OCC=O | 62.1 ± 2.1 | -33.9 ± 0.6 |
| NC1(O[SiH3])OCCO1 | 69.7 ± 0.6 | -47.4 ± 0.6 |
| CCOC1NO[SiH2]O1 | 70.1 ± 0.6 | -35.4 ± 0.6 |
| [SiH3]ONC1OCCO1 | 77.5 ± 0.6 | +1.3 ± 0.6 |
| C=COC(NO)O[SiH3] | 84.2 ± 0.6 | +9.0 ± 0.6 |

* * *

Start: CC(C)=NCN(C)CN

| product | barrier (kcal/mol) | reaction energy (kcal/mol) |
|---|---|---|
| CN1CNC(C)(C)NC1 | 51.0 ± 0.7 | -13.2 ± 0.7 |
| C=N.CNCN=C(C)C | 53.7 ± 0.6 | +20.7 ± 0.6 |
| C=NC(C)C.C=NCN | 58.1 ± 0.6 | +19.3 ± 0.6 |

* * *

Start: C[C@@](S)(Br)[C@]1(C)CCN1

| product | barrier (kcal/mol) | reaction energy (kcal/mol) |
|---|---|---|
| Br.CC(=S)C1(C)CCN1 | 37.8 ± 0.6 | +15.8 ± 0.7 |
| C=C.CC(=N)C(C)(S)Br | 66.2 ± 2.1 | +13.3 ± 0.6 |

* * *

Start: CC1CNCC(=C=S)C1

| product | barrier (kcal/mol) | reaction energy (kcal/mol) |
|---|---|---|
| CC1CC#CSCNC1 | 55.8 ± 0.8 | +25.8 ± 0.6 |
| C=C(C=S)CC(C)C=N | 62.7 ± 0.6 | +5.4 ± 0.6 |
| C[C@@H]1CNC[C@H]2C(=S)[C@@H]12 | 68.3 ± 0.6 | +17.2 ± 0.6 |
| C=NCC(=C=S)CCC | 108.7 ± 0.7 | +18.6 ± 0.6 |

* * *

Start: FN(Br)OC1=NNOCC1

| product | barrier (kcal/mol) | reaction energy (kcal/mol) |
|---|---|---|
| C=C(N=N)ON(F)Br.C=O | 35.3 ± 0.7 | +12.2 ± 0.7 |
| BrC1=NNOCC1.O=NF | 43.8 ± 0.8 | -29.4 ± 0.7 |
| FC1=NNOCC1.O=NBr | 43.9 ± 0.7 | -44.5 ± 0.7 |
| N/N=C(\CC=O)ON(F)Br | 51.3 ± 2.1 | -26.6 ± 0.7 |
| N=NC(CC=O)ON(F)Br | 55.8 ± 0.7 | -19.1 ± 0.7 |
| C=C/C(=N\NO)ON(F)Br | 70.7 ± 2.1 | +15.9 ± 0.7 |
| N=N[C@@]1(ON(F)Br)C[C@H]1O | 74.7 ± 0.7 | -1.0 ± 0.7 |

* * *

Start: C[C@@H]1C[C@]1(C)N=C=O

| product | barrier (kcal/mol) | reaction energy (kcal/mol) |
|---|---|---|
| C=CC/C(C)=N\C=O | 46.6 ± 0.6 | +8.9 ± 0.6 |